Loss of isocyanic acid: 4 computed examples (gas phase, electronic energies; products apart; closed-shell steps only; ±0.03 eV)

reaction energy in eV
C/C=C(/C)OC(C)N=C=O | C=CO/C(C)=C\C.N=C=O | 0.95
N=COC(=O)N=O | N=C=O.O=C=NO | -0.81
CNOCOC(N)=O | CNOCO.N=C=O | 0.91
C=C(C(N)=O)P(N)NS | C=CP(N)NS.N=C=O | 0.78